Loss of fluoromethane, calculated barrier and reaction energy (electronic energies, gas phase; products apart; closed-shell steps only; ±3 kJ/mol)

(barrier, reaction energy; kJ/mol)
COC(F)(S)C1(C)CC1 → CC1(C(=O)S)CC1.CF: 322, +3
C=CCC(C)CF → C=C/C=C/C.CF: 391, +89
C=NC#CC(N)(F)OC → C=NC#CC(N)=O.CF: 309, -7
CCC(CO)OCF → CCC(=O)CO.CF: 382, +31
OC1(O)CC(CF)CN1 → CF.OC1(O)C=CCN1: 395, +112